Computed reactions, easiest found (gas phase, no zero-point energy; relative to the pair in contact; products in contact; ±4 kJ/mol)

From COCOCc1ccc(C#N)cc1.[Cl-]
* COC[O-].N#Cc1ccc(CCl)cc1, reaction energy 131 kJ/mol, Ea = 168 kJ/mol
* CCl.N#Cc1ccc(COC[O-])cc1, reaction energy 129 kJ/mol, Ea = 171 kJ/mol